Calculated reaction path (electronic energies, gas phase; machine-learned potential, ±0.6 kcal/mol)

CC(=C=O)OCCS → CC1OCCSC1=O

16
reactant, positions in Å
C -1.525 1.310 -1.260
C -0.197 1.239 -0.582
C 0.814 2.033 -0.888
O 1.697 2.747 -1.154
O -0.004 0.347 0.463
C 0.332 -0.968 0.024
C 0.484 -1.836 1.249
S 1.857 -1.335 2.316
H -1.538 2.118 -1.991
H -1.757 0.382 -1.784
H -2.309 1.495 -0.526
H -0.467 -1.360 -0.613
H 1.263 -0.937 -0.547
H 0.709 -2.855 0.940
H -0.444 -1.848 1.817
H 1.434 -0.081 2.500

16
transition state, 35 kcal/mol above the reactant
C -1.119 1.999 -0.599
C -0.244 0.886 -0.101
C 1.141 0.955 -0.393
O 1.976 1.744 -0.656
O -0.938 -0.322 -0.113
C -0.185 -1.505 -0.294
C 0.653 -1.850 0.918
S 1.732 -0.446 1.311
H -0.595 2.949 -0.539
H -1.437 1.827 -1.628
H -2.009 2.041 0.027
H -0.920 -2.285 -0.486
H 0.467 -1.384 -1.167
H 1.274 -2.720 0.714
H 0.017 -2.058 1.776
H 0.535 0.616 1.195

16
product, -36 kcal/mol relative to the reactant
C -0.696 1.587 -1.004
C -0.407 0.973 0.360
C 1.097 0.990 0.616
O 1.686 2.042 0.687
O -1.043 -0.278 0.544
C -0.429 -1.355 -0.135
C 0.791 -1.821 0.620
S 2.031 -0.504 0.768
H -0.260 2.581 -1.051
H -0.273 0.991 -1.811
H -1.772 1.656 -1.142
H -1.169 -2.151 -0.168
H -0.167 -1.083 -1.161
H 1.281 -2.642 0.097
H 0.507 -2.153 1.616
H -0.826 1.615 1.133

Bond lengths, start to saddle to product (Å; atoms in order): S8–H16 1.34, 1.60, 3.58; C2–H16 3.73, 1.54, 1.09; C3–S8 4.76, 2.28, 1.77